[R]CC(O)(O)C(C)C (loss of water): calculated barriers against R (gas phase, no zero-point energy; products apart; lowest routes found; from a machine-learned potential)

R = allyl: C=CCCC(O)(O)C(C)C → C=CCCC(=O)C(C)C.O

barrier, reaction energy (kcal/mol)
- amino  43.0 ± 0.6  +11.0 ± 0.6
- aminomethyl  44.0 ± 0.6  +10.5 ± 0.6
- dimethylphosphino  44.2 ± 0.7  +8.0 ± 0.7
- allyl  44.6 ± 0.4  +7.3 ± 0.4
- H  44.9 ± 0.3  +8.0 ± 0.3
- mercapto  47.2 ± 0.6  +10.4 ± 0.6